Calculated barriers (gas phase, electronic energies; ±9 kJ/mol)

CC1CC([O:1][N:2](C)CO)=[CH:3]O1 → C[C@H]1CC(=[O:1])[C@@H:3]([N:2](C)CO)O1 ([1,3] shift of a group): broken O1-N2; formed N2-C3; barrier 87 kJ/mol